Isomers, calculated energies in kcal/mol (gas phase, electronic energies; best shapes found; ±0.6 kcal/mol)

C=C1OCC(Cl)C1=C  0.0
C=C=C1COCC1Cl  19.1
C#C[C@@H]1COC[C@H]1Cl  20.4
C#CC(=C)C(Cl)CO  25.0
C#C[C@]1(C)[C@H](Cl)[C@@H]1O  35.5
CC1=C=COCC1Cl  37.4

C=C(NC)[SiH2]C  0.0
C/N=C(/C)[SiH2]C  0.1
C=C([NH2+]C)[SiH-]C  56.7
[CH-]=C([NH2+]C)[SiH2]C  62.8